Computed barriers and reaction energies (electronic energies, gas phase; relative to the pair in contact; products in contact)

C=[N+]([O-])[O-:3].N=Cc1cc[c:1]([Cl:2])cc1>>[CH2-][N+](=O)[O:3][c:1]1ccc(C=N)cc1.[Cl-:2]
broken C1–Cl2; formed C1–O3
activation energy 23.5 ± 0.9 kcal/mol   reaction energy -12.4 ± 0.9 kcal/mol

N=Cc1ccc(Cl)c[cH:1]1.[O-][N+]([O-])=[CH2:2]>>N=Cc1ccc(Cl)c[c-:1]1.O=[N+]([O-])[CH3:2]
broken C1–H3; formed H3–C2
activation energy 29.3 ± 0.9 kcal/mol   reaction energy 27.4 ± 0.9 kcal/mol


CC(=O)[O-:2].O=C(OO)[CH3:1]>>CC(=O)[OH:2].[O-]C(OO)=[CH2:1]
broken C1–H3; formed H3–O2
activation energy 9.8 ± 0.4 kcal/mol   reaction energy 7.8 ± 0.4 kcal/mol

CC(=O)[O-:5].O=[C:2]([CH3:1])[O:3][OH:4]>>CC(=O)[O:5][CH3:1].O=[C:2]([O-:3])[OH:4]
broken C1–C2, O3–O4; formed C1–O5, C2–O4
activation energy 41.9 ± 2.0 kcal/mol   reaction energy -63.5 ± 0.4 kcal/mol


C[C:3]#[O+:4].N#C[CH2:1]C(OO)=[O:2]>>C[C:3]([O:2]/C(OO)=[CH:1]/C#N)=[OH+:4]
broken C1–H5; formed O2–C3, H5–O4
activation energy 34.0 ± 0.7 kcal/mol   reaction energy 14.2 ± 0.7 kcal/mol

C[C:4]#[O+].OOC([CH2:1]C#[N:3])=[O:2]>>C[C:4](=O)[O:2]/C(OO)=[CH:1]/C#[NH+:3]
broken C1–H5; formed O2–C4, N3–H5
activation energy 76.1 ± 0.8 kcal/mol   reaction energy 2.7 ± 0.7 kcal/mol


C[C:2]#[O+:3].O=C(CC[OH:1])OO>>C[C:2]([O:1]CCC(=O)OO)=[OH+:3]
broken O1–H4; formed O1–C2, H4–O3
activation energy 29.3 ± 0.4 kcal/mol   reaction energy -23.0 ± 0.4 kcal/mol


C[C:1](OO)=[O:2].[N+](=[N-:3])=[N-:4]>>C[C:1]1(OO)[O:2][N-:4]N=[N:3]1
formed C1–N3, O2–N4
activation energy 30.5 ± 0.6 kcal/mol   reaction energy 28.4 ± 0.6 kcal/mol

O=[C:2]([CH3:1])[O:3][OH:4].[N-]=[N+]=[N-:5]>>O=[C:2]([O-:3])[OH:4].[N-]=[N+]=[N:5][CH3:1]
broken C1–C2, O3–O4; formed C1–N5, C2–O4
activation energy 41.1 ± 2.1 kcal/mol   reaction energy -65.1 ± 0.6 kcal/mol

O=[C:2]([CH3:1])[O:3][OH:4].[N-]=[N+]=[N-:5]>>[CH3+:1].[N-]=[N+]=[N:5][C:2](=O)[O-:3].[OH-:4]
broken C1–C2, O3–O4; formed C2–N5
activation energy 48.2 ± 0.6 kcal/mol   reaction energy 25.7 ± 2.1 kcal/mol


C[Si](C)(C)[CH2:1]C(=O)OO.[N-]=[N+]=[N-:2]>>C[Si](C)(C)/[CH:1]=C(\[O-])OO.[N-]=[N+]=[NH:2]
broken C1–H3; formed H3–N2
activation energy 12.6 ± 0.8 kcal/mol   reaction energy 11.7 ± 0.8 kcal/mol

C[Si](C)(C)[CH2:1][C:2](=O)[O:3][OH:4].[N-]=[N+]=[N-:5]>>C[Si](C)(C)[CH2:1][N:5]=[N+]=[N-].O=[C:2]([O-:3])[OH:4]
broken C1–C2, O3–O4; formed C1–N5, C2–O4
activation energy 43.1 ± 2.2 kcal/mol   reaction energy -61.2 ± 0.8 kcal/mol